Easiest reactions found, calculated (gas phase, no zero-point energy; reactants and products apart; closed-shell steps only; machine-learned potential, ±0.6 kcal/mol)

C=C=CCCO.CC(=O)O

| product | barrier (kcal/mol) | reaction energy (kcal/mol) | kind |
|---|---|---|---|
| C=C(CCCO)OC(C)=O | 36.7 | -27.9 | addition |
| C=C=CCCOC(C)=O.O | 46.3 | -2.7 |  |
| C=C(O)OC/C=C\CCO | 50.5 | 3.1 | addition |
| C=C(/C=C/CO)OC(C)O | 56.7 | -5.0 | addition |

CC(N)OC#CCO

| product | barrier (kcal/mol) | reaction energy (kcal/mol) | kind |
|---|---|---|---|
| CC=N.O=C=CCO | 17.5 | -12.7 |  |
| C=CN.O=C=CCO | 26.3 | -9.7 |  |
| CC(N)C(=C=O)CO | 31.2 | -32.0 | [1,3] shift of a group |

OCC[C@@H]1C[C@@H](CCl)/C1=N/S

| product | barrier (kcal/mol) | reaction energy (kcal/mol) | kind |
|---|---|---|---|
| C=C1CC(CCO)/C1=N\S.Cl | 58.2 | 17.4 | loss of hydrogen chloride |
| OCCCCC(C#[N+][S-])CCl | 59.5 | 0.1 |  |
| OCCC1CC(CCl)=C1NS | 79.0 | 7.4 | [1,3] hydrogen shift |
| S/N=C1/OCCC1CCCCl | 80.0 | -19.4 |  |